Addition: 10 computed examples (electronic energies, gas phase; relative to separate molecules; closed-shell steps only; from a machine-learned potential, ±4 kJ/mol)

(barrier; kJ/mol)
- CC#CCC#N.O/C=C(/O)S → C/C=C(\CC#N)C(O)C(O)=S: 84
- B.Fc1ccc(-c2ccccn2)cc1 → B[C@H]1C=C[C@H](c2ccc(F)cc2)N=C1: 114
- CC1=C(Cl)C=NP1.CN1C=C(C#N)N1C → CC1=C(Cl)C(/N=C/C2=CN(C)N2C)N=P1: 135
- C=P.O=C(O)Cc1ccccn1 → C=PC1C=CCC(CC(=O)O)=N1: 184
- [SiH4].c1ccc(Cc2ccccn2)cc1 → [SiH3]C1(Cc2ccccn2)C=CCC=C1: 205
- CN(S)C(N)F.N=C=C1COC1 → CN(S)C(F)NC(=N)C1COC1: 215
- C=Cc1ccccn1.P → C=C[C@H]1C=C[C@H](P)C=N1: 221
- C#N.FC(F)(F)Oc1ccccn1 → N#CC1(OC(F)(F)F)C=CCC=N1: 236
- C#Cc1ccccn1.NO → NOC=C=C1CC=CC=N1: 275
- C=CC=C.COc1ccccn1 → C/C=C/Cc1ccc(OC)nc1: 313